Calculated reactions, lowest barriers found (gas phase, electronic energies; relative to separate molecules; closed-shell steps only)

# C=Cc1ncccn1

| product | reaction energy (eV) | barrier (eV) |
|---|---|---|
| C=CC1=NC=C[C]N1 | 1.84 ± 0.02 | 3.84 ± 0.02 |
| C=CN1C#[N+][CH-]C=C1 | 2.54 ± 0.02 | 4.80 ± 0.02 |
| C1=CN2C3=CCC1N32 | 4.39 ± 0.03 | 5.01 ± 0.09 |


# CCc1ccnc(Cl)n1

| product | reaction energy (eV) | barrier (eV) |
|---|---|---|
| C/C=C1/C=CN=C(Cl)N1 | 0.74 ± 0.03 | 3.34 ± 0.03 |
| ClC1=NC2(C=CN1)CC2 | 1.43 ± 0.03 | 3.74 ± 0.03 |
| CCC1(Cl)C=CN=C=N1 | 2.64 ± 0.03 | 3.80 ± 0.03 |
| Cl[C@@H]1N=C[C@H]2CCC2=N1 | 1.77 ± 0.03 | 4.94 ± 0.03 |


# NC1C=C1Br.ONCCS

| product | reaction energy (eV) | barrier (eV) |
|---|---|---|
| N[C@@H]1C[C@@]1(Br)SCCNO | -2.11 ± 0.03 | 1.54 ± 0.03 |
| N[C@@H]1[C@H](Br)[C@H]1ONCCS | -1.62 ± 0.03 | 1.92 ± 0.03 |
| N[C@@H]1[C@@H](Br)[C@@H]1SCCNO | -2.01 ± 0.03 | 2.52 ± 0.03 |